Isomers, calculated energies in kcal/mol (electronic energies, gas phase; best shapes found; from a machine-learned potential)

C=C(O)CC(=O)C=O < CC1(O)CC(=O)C1=O < CC1(O)C=C(O)C1=O < CC(=O)CC(O)=C=O
0.0, 2.6 ± 0.3, 4.5 ± 0.3, 5.4 ± 0.3

ClC12CNC3=C1C(=CCC3)C2 < C=CC1=C2C(=C)NCC2(Cl)C1 < C=CC1(Cl)CC2=C1C(=C)NC2 < C=CC1=C2[C-](C)[NH+]=CC2(Cl)C1
0.0, 0.1 ± 0.8, 5.0 ± 0.8, 24.3 ± 0.8

C=CCCN[O-] < [O-]NCC1CC1 < [CH-]1CCONC1 < [CH2-]C1CNOC1 < O[N-]CC1CC1 < ONC[C-]1CC1 < [CH2-]CC1CNO1
0.0, 8.4 ± 0.4, 15.9 ± 0.4, 18.2 ± 0.4, 19.1 ± 0.4, 27.5 ± 0.4, 37.4 ± 0.4

CC(=O)[C@@]1(C)C[C@@H](C)CO1 < CC(=O)[C@H]1O[C@H](C)C[C@H]1C < CC1=C[C@@](C)(O)[C@](C)(O)C1 < C=C1C[C@@H](C)[C@H](O)[C@@]1(C)O < C[C@@H]1C[C@@]2(C)O[C@@H]1[C@@]2(C)O
0.0, 0.4 ± 0.4, 2.4 ± 0.4, 7.9 ± 0.4, 19.9 ± 0.4